Computed reactions, easiest found (gas phase, electronic energies; products apart; closed-shell steps only; machine-learned potential)

**N=C([O-])Cc1ccco1**
→ NC(=O)Cc1[c-]cco1: Ea = 23.4 ± 0.6 kcal/mol, reaction energy 21.5 ± 0.6 kcal/mol  ([1,5] hydrogen shift)
→ O=C1C[C-]2OC=CC2N1: Ea = 44.1 ± 0.6 kcal/mol, reaction energy 40.1 ± 0.7 kcal/mol  (ring closure (ring of 5))
→ N/C([O-])=C/c1ccco1: Ea = 46.0 ± 0.6 kcal/mol, reaction energy 0.7 ± 0.6 kcal/mol  ([1,3] hydrogen shift)
→ O=C1CC2=C[CH-]C(N1)O2: Ea = 53.0 ± 0.6 kcal/mol, reaction energy 44.8 ± 0.6 kcal/mol  (ring closure (ring of 6))

---

**CCCO/C=C(/C)S**
→ C=CC.CC(S)C=O: Ea = 47.6 ± 0.6 kcal/mol, reaction energy 9.2 ± 0.6 kcal/mol  (loss of propene)
→ CCCC(C)(S)C=O: Ea = 74.4 ± 2.1 kcal/mol, reaction energy -15.9 ± 0.6 kcal/mol  ([1,3] shift of a group)
→ CCCOCC(C)=S: Ea = 75.5 ± 0.6 kcal/mol, reaction energy 1.2 ± 0.6 kcal/mol

---

**C=C(OC)C1(C)CCCO1**
→ CO/C(C)=C(\C)CCC=O: Ea = 57.9 ± 0.4 kcal/mol, reaction energy 4.6 ± 0.4 kcal/mol
→ C=C(CCCO)C(=C)OC: Ea = 67.2 ± 0.4 kcal/mol, reaction energy 12.4 ± 0.4 kcal/mol
→ C=C(OC)/C(C)=C\CCO: Ea = 83.8 ± 0.4 kcal/mol, reaction energy 10.8 ± 0.4 kcal/mol
→ C=CCC(C)(O)C(=C)OC: Ea = 89.0 ± 0.4 kcal/mol, reaction energy 8.2 ± 0.4 kcal/mol